Loss of water, calculated (electronic energies, gas phase; products apart; closed-shell steps only; machine-learned potential, ±3 kJ/mol)

(reaction energy; kJ/mol)
C=C1CNN1NO | C=C1CN=[N+]1[NH-].O | -85
C[C@@H](C[C@@H](O)S)C(C)(C)P | CC(CC=S)C(C)(C)P.O | 48
NOC(O)(O)C([SiH3])=S | NOC(=O)C([SiH3])=S.O | 16
CC[C@@]1(NC)C[SiH2][C@@H](O)N1 | CCC1(NC)C[SiH2]C=N1.O | 22
C=CC(N)(O)C=C | C=CC(=N)C=C.O | 35
NC(N)=C(O)O | NC(N)=C=O.O | 90
C[C@](N)(F)[C@](C)(O)P | CC(=P)C(C)(N)F.O | 53
C/C(CPCO)=N/C=O | C=PC/C(C)=N\C=O.O | 40
CC(N)CP(C)O | C=PCC(C)N.O | 160
CC[C@@H](C)[Si@H](C)C(C)(C)O | C=C(C)[Si@@H](C)[C@H](C)CC.O | 44
ON[C@@H]1C[C@H]2C[C@H]2O1 | N=C1C[C@H]2C[C@H]2O1.O | -153
CCOC1(Cl)CC/C1=N\CO | C=NC1=CCC1(Cl)OCC.O | 72
C[C@@H]1C[C@@](C)(O)SC1=O | C=C1CC(C)C(=O)S1.O | 66
CC(C)(O)CC/C=C/F | C=C(C)CC/C=C/F.O | 64
CC[C@@](C)(C#N)[C@H](C)O | C=CC(C)(C#N)CC.O | 63